Addition, calculated barrier and reaction energy (gas phase, no zero-point energy; relative to the pair in contact; closed-shell steps only)

barrier, reaction energy in kcal/mol
C=[N+]([O-])[O-].COCC1=CC(=O)C=CC1=O | COCC1=CC(=O)C(C[N+](=O)[O-])C=C1[O-] | 5.0 ± 1.1 | -16.1 ± 1.1
C=C[O-].CC#CC1CO1 | C=CO/C(C)=[C-]\C1CO1 | 14.4 ± 0.4 | +10.7 ± 0.4
C[O-].c1cc(C2CO2)ccn1 | CO[C@H]1C=N[CH-]C=C1[C@H]1CO1 | 14.0 ± 0.8 | +10.9 ± 0.8
C#CC1CO1.C=C[O-] | C=CO/C=[C-]\C1CO1 | 18.5 ± 0.3 | +13.8 ± 0.3
CS(=O)(=O)C1CO1.C[C+](C)C | CC(C)(C)OS(C)(=O)=C1C[OH+]1 | 71.0 ± 0.8 | +45.3 ± 0.8
CS(=O)C1CO1.[C-]#N | CS(=O)(=C=[N-])C1CO1 | 51.2 ± 0.7 | +47.4 ± 0.6
C[O-].c1coc(C2CO2)c1 | CO[C@H]1[CH-]C=C([C@H]2CO2)O1 | 16.8 ± 0.4 | +12.4 ± 0.4
C=CCC1CO1.[CH2-]C#N | N#CCC[CH-]CC1CO1 | 22.7 ± 0.7 | +11.8 ± 0.7
C#CC1CO1.C=C[O-] | [CH-]=C(OC=C)C1CO1 | 21.9 ± 0.3 | +16.1 ± 0.4
C=[N+]([O-])[O-].CN(C)C1=CC(=O)C=CC1=O | CN(C)C1=CC(=O)C(C[N+](=O)[O-])C=C1[O-] | 9.0 ± 1.1 | -8.8 ± 1.1
N#CCC1CO1.O=[N+]=O | O=[N+](O)N=C=CC1CO1 | 53.4 ± 0.8 | +22.7 ± 0.7
CC(=O)C1CO1.[CH2-]C#N | C#C[N-][C@](C)(O)[C@@H]1CO1 | 41.6 ± 0.6 | +22.3 ± 0.7